Computed reactions, easiest found (gas phase, no zero-point energy; products apart; ±2 kJ/mol)

# C=NC1(SC)CN1C

| product | barrier (kJ/mol) | reaction energy (kJ/mol) | kind |
|---|---|---|---|
| C=NC/C(=N\C)SC | 126 | -72 |  |
| C=NC/C(=N/C)SC | 203 | -76 |  |
| C/N=C1/CN1C.C=S | 205 | 138 |  |
| CN1CC12NCCS2 | 356 | -62 |  |